Computed reactions and their energies (gas phase, no zero-point energy; products apart; from a machine-learned potential, ±3 kJ/mol)

reactant: C=CC[C@H:4]1[C:1](=O)[NH:2][C@H:3]1CN
product: C=CC/[CH:4]=[CH:3]\CN.O=[C:1]=[NH:2]
bonds: broken C1–C4, N2–C3
reaction energy: +57 kJ/mol

reactant: C=CC[C@H:2]1C(=O)N[C@H:1]1CN
product: C=CC/[CH:2]=C([O-])/[NH+]=[CH:1]\CN
bonds: broken C1–C2
reaction energy: +150 kJ/mol

reactant: C=CC[C@H]1C(=[O:1])[NH:2][C@H]1CN
product: C=CC[C@H]1C([OH:1])=[N:2][C@H]1CN
bonds: broken N2–H3; formed O1–H3
reaction energy: +67 kJ/mol

reactant: C=CC[C@@H]1[C@H](C[NH2:3])N[C:2]1=[O:1]
product: C=CC[C@@H]1[C@@H]2C[NH:3][C@@:2]1([OH:1])N2
bonds: broken N3–H4; formed O1–H4, C2–N3
reaction energy: +96 kJ/mol

reactant: C=CC[C@H:4]1[C:1](=O)[NH:2][C@H:3]1CN
product: C=CC[CH:4]=[C:1]=O.NC[CH:3]=[NH:2]
bonds: broken C1–N2, C3–C4
reaction energy: +155 kJ/mol